Calculated start, saddle point and product (gas phase, no zero-point energy; from a machine-learned potential, ±0.02 eV)

CCC(=N/O)/N=N/C → CC/C(N=O)=N/NC ([1,5] hydrogen shift)

Reactant (Å):
C -2.000 -1.382 -0.555
C -1.420 -0.150 -1.241
C 0.021 0.059 -0.888
N 0.210 0.480 0.456
N 1.397 0.650 0.819
C 1.515 1.094 2.199
N 0.900 -0.176 -1.807
O 2.221 -0.022 -1.515
H -1.457 -2.276 -0.855
H -3.047 -1.513 -0.824
H -1.937 -1.289 0.529
H -1.487 -0.247 -2.323
H -1.981 0.737 -0.946
H 2.043 2.046 2.202
H 2.128 0.371 2.734
H 0.534 1.191 2.661
H 2.282 0.263 -0.576

Transition state (Å), 0.42 eV above it:
C -2.056 -1.405 -0.589
C -1.467 -0.157 -1.240
C -0.039 0.068 -0.847
N 0.179 0.483 0.430
N 1.405 0.644 0.756
C 1.682 1.089 2.104
N 0.902 -0.179 -1.763
O 2.139 -0.005 -1.395
H -1.502 -2.293 -0.892
H -3.099 -1.537 -0.876
H -2.009 -1.328 0.496
H -1.498 -0.245 -2.324
H -2.055 0.717 -0.960
H 2.221 2.034 2.068
H 2.306 0.352 2.604
H 0.741 1.210 2.633
H 2.074 0.390 -0.137

Product (Å), at 0.35 eV:
C -2.022 -1.461 -0.637
C -1.475 -0.161 -1.219
C -0.037 0.058 -0.852
N 0.205 0.531 0.364
N 1.427 0.715 0.760
C 1.650 1.177 2.109
N 0.889 -0.337 -1.785
O 2.100 -0.175 -1.481
H -1.468 -2.317 -1.023
H -3.074 -1.591 -0.888
H -1.928 -1.458 0.449
H -1.547 -0.174 -2.305
H -2.060 0.683 -0.854
H 2.168 2.133 2.101
H 2.252 0.454 2.657
H 0.681 1.285 2.586
H 2.165 0.474 0.089

Bond lengths, start to saddle to product (Å; atoms in order): O8–H17 0.98, 1.32, 1.70; N5–H17 1.70, 1.14, 1.03